Loss of hydrogen sulfide: 12 computed examples (gas phase, no zero-point energy; products apart; closed-shell steps only)

(reaction energy, barrier; kJ/mol)
C[C@]1(S)CC[C@@H](ON)N1 → CC1=NC(ON)CC1.S: +58 ± 3, 137 ± 3
CC1(S)CCN1 → C=C1CCN1.S: +86 ± 2, 170 ± 2
C=C=C([C@H]1CO1)[C@H](O)S → C=C=C(C=O)C1CO1.S: +36 ± 3, 180 ± 3
CC1(S)CCN1 → CC1=CCN1.S: +102 ± 2, 183 ± 2
C=C1NNC(S)SN1CNC → C=C1NN=CSN1CNC.S: +33 ± 3, 195 ± 3
COC(S)(/C=N\O)CCl → CO/C(=C/N=O)CCl.S: +97 ± 3, 212 ± 3
OCC1(S)COCCS1 → OCC1=COCCS1.S: +78 ± 3, 246 ± 3
COC(S)(CO)CC=C=O → CO/C(=C\C=C=O)CO.S: +77 ± 3, 247 ± 3
C=C=C=CS → C#CC#C.S: +107 ± 2, 291 ± 1
C[C@H]([C@H](C)S)[C@@H]1CCC1=N → C=C[C@@H](C)[C@@H]1CCC1=N.S: +92 ± 3, 304 ± 3
C=C(F)C(CS)OCC → C=C(F)C(=C)OCC.S: +56 ± 3, 324 ± 3
S[C@H]1CCN[C@H]1Cl → ClC1C=CCN1.S: +85 ± 2, 330 ± 2